Calculated reactions, lowest barriers found (electronic energies, gas phase; relative to separate molecules; products apart, ions in contact; closed-shell steps only; from a machine-learned potential)

**CC1CN2ON2OC1=C=O**
→ CC(C=N)C(=C=O)ON=O: barrier 36 ± 2 kcal/mol   reaction energy -63 ± 1 kcal/mol


**C=C=C=C(N)CCC#N**
→ CC#CC(=N)CCC#N: barrier 48 ± 1 kcal/mol   reaction energy -13 ± 1 kcal/mol
→ C=C=CC(=N)CCC#N: barrier 52 ± 1 kcal/mol   reaction energy -12 ± 1 kcal/mol
→ CC#C/C(N)=C/CC#N: barrier 56 ± 1 kcal/mol   reaction energy -10 ± 1 kcal/mol
→ C=C=NC(=C=C)C(=C)N: barrier 58 ± 1 kcal/mol   reaction energy 24 ± 1 kcal/mol
→ C=C=C=C1CCC(=N)N1: barrier 73 ± 1 kcal/mol   reaction energy -6 ± 1 kcal/mol
→ C=C=C1C(=N)CCC1=N: barrier 74 ± 1 kcal/mol   reaction energy -12 ± 1 kcal/mol


**C/C(N)=C\C=O.CC(Cl)OC=N**
→ C#N.CC(=[NH2+])CC=O.CC=O.[Cl-]: barrier 43 ± 1 kcal/mol   reaction energy 1 ± 1 kcal/mol
→ C[C@@H](Cl)O/C=N\[C@H](C=O)[C@@H](C)N: barrier 72 ± 1 kcal/mol   reaction energy -3 ± 1 kcal/mol


**NCS/C(O)=C\NS**
→ N=CC(O)(S)SCN: barrier 36 ± 2 kcal/mol   reaction energy -10 ± 1 kcal/mol
→ C=N.OC(=S)CNS: barrier 37 ± 1 kcal/mol   reaction energy 12 ± 1 kcal/mol
→ NCC(NS)C(O)=S: barrier 38 ± 1 kcal/mol   reaction energy -12 ± 1 kcal/mol
→ NCS.O=C=CNS: barrier 54 ± 1 kcal/mol   reaction energy 26 ± 1 kcal/mol
→ NCSC(=O)CNS: barrier 55 ± 1 kcal/mol   reaction energy -14 ± 1 kcal/mol
→ N=CC(=O)SCN.S: barrier 55 ± 2 kcal/mol   reaction energy -9 ± 1 kcal/mol


**CC1=CN=C=CC1**
→ C#CC.C=CC#N: barrier 37 ± 1 kcal/mol   reaction energy -4 ± 1 kcal/mol
→ CC1C=C[C]N=C1: barrier 51 ± 1 kcal/mol   reaction energy 11 ± 1 kcal/mol
→ CC1C=NC#CC1: barrier 61 ± 1 kcal/mol   reaction energy 25 ± 1 kcal/mol
→ C=C1C=N[C]CC1: barrier 72 ± 1 kcal/mol   reaction energy 10 ± 1 kcal/mol
→ C1=CC[C@@H]2C[C@@H]2N=1: barrier 74 ± 2 kcal/mol   reaction energy 5 ± 1 kcal/mol


**O=C1N=C=C(Br)CO1**
→ C=C(Br)C#N.O=C=O: barrier 11 ± 1 kcal/mol   reaction energy -62 ± 1 kcal/mol
→ C=O.O=C=NC#CBr: barrier 30 ± 1 kcal/mol   reaction energy 12 ± 1 kcal/mol


**C1N=NC2OCN12**
→ C=NC/N=N\C=O: barrier 38 ± 1 kcal/mol   reaction energy 5 ± 1 kcal/mol
→ C1=NCN=N1.C=O: barrier 42 ± 1 kcal/mol   reaction energy -3 ± 1 kcal/mol
→ O=CN1C=NNC1: barrier 61 ± 1 kcal/mol   reaction energy -36 ± 1 kcal/mol
→ C1=[N+]2COC2[N-]N1: barrier 64 ± 1 kcal/mol   reaction energy 17 ± 1 kcal/mol


**COC1=C(N)N1**
→ CO[C]C(=N)N: barrier 3 ± 1 kcal/mol   reaction energy -20 ± 1 kcal/mol


**C/C=C(\C)CF**
→ C[C@@H]1C[C@@]1(C)F: barrier 70 ± 2 kcal/mol   reaction energy 6 ± 1 kcal/mol
→ C=CC(=C)C.F: barrier 72 ± 1 kcal/mol   reaction energy 10 ± 1 kcal/mol
→ CC/C(C)=C/F: barrier 75 ± 1 kcal/mol   reaction energy 0 ± 1 kcal/mol
→ C=C/C(C)=C/F.[H][H]: barrier 89 ± 1 kcal/mol   reaction energy 33 ± 1 kcal/mol


**C=C=C(C#CO)OC**
→ COC1=C(C)C1=C=O: barrier 40 ± 1 kcal/mol   reaction energy -1 ± 1 kcal/mol
→ C=O.CC#CC#CO: barrier 49 ± 1 kcal/mol   reaction energy 3 ± 1 kcal/mol
→ C=C=C=C=C=O.CO: barrier 50 ± 1 kcal/mol   reaction energy 1 ± 1 kcal/mol
→ C=C=C=C=CO.C=O: barrier 53 ± 1 kcal/mol   reaction energy 5 ± 1 kcal/mol
→ C=C=C(C=C=O)OC: barrier 59 ± 1 kcal/mol   reaction energy -32 ± 1 kcal/mol
→ C=C(C)C(=O)C#CO: barrier 64 ± 1 kcal/mol   reaction energy -41 ± 1 kcal/mol


**[BH3-]/[NH+]=C/Cl**
→ BNCCl: barrier 25 ± 1 kcal/mol   reaction energy -34 ± 1 kcal/mol
→ B/N=C\Cl.[H][H]: barrier 44 ± 1 kcal/mol   reaction energy 6 ± 1 kcal/mol
→ Cl.[BH3-][N+]#C: barrier 70 ± 1 kcal/mol   reaction energy 15 ± 1 kcal/mol
→ B.Cl.[C-]#[NH+]: barrier 70 ± 1 kcal/mol   reaction energy 49 ± 1 kcal/mol


**BC[C@@](C)(F)[C@H](C)N**
→ BCC(N)C(C)(C)F: barrier 49 ± 1 kcal/mol   reaction energy -3 ± 1 kcal/mol
→ BCC(C)(F)C=C.N: barrier 71 ± 1 kcal/mol   reaction energy 17 ± 1 kcal/mol